Isomers, calculated energies in kcal/mol (gas phase, no zero-point energy; best shapes found; ±0.6 kcal/mol)

CC[C@@H](C)[C@@H](F)C(N)=S < CC[C@@H](C)[C@@H](F)C(=N)S < CCC(C)/C(F)=C(/[NH3+])[S-]
0.0, 15.6, 38.0

C/C=C1\C(=O)SN(C)N1C < C=CC1=C(O)SN(C)N1C < C=CC(=C=O)N(C)N(C)S
0.0, 17.5, 33.3

CSC1=CC=NC1 < CSC1=CN=CC1 < CSC1C=CC=N1 < CSC1C=CN=C1
0.0, 3.1, 4.2, 6.5

C=C/C=C(/Br)CF < FCC1=CCC1Br < C=C(Br)[C@@H]1C[C@@H]1F < FC[C@@]1(Br)[C@@H]2C[C@@H]21
0.0, 5.8, 10.0, 23.3

O=C/C(Cl)=C(\C=C/S)C(=O)O < O=C/C(Cl)=C1\C=CSC1(O)O < O=C/C(Cl)=C(\CC=S)C(=O)O < O=C=C(Cl)C1=CCSC1(O)O < OC1(O)SC2C=C1C(Cl)=CO2
0.0, 1.2, 1.9, 6.7, 59.1

C[C@@H](O)[C@H]1OP1N(C)C < CC(O)C(=O)PN(C)C < C/C(O)=C(\O)PN(C)C < CC(O)/C(O)=P\N(C)C < C[C@@H]1O[C@@]1(O)PN(C)C
0.0, 2.1, 9.1, 12.3, 20.1